Calculated reactions, lowest barriers found (electronic energies, gas phase; products apart; closed-shell steps only; from a machine-learned potential)

Start: CC[C@H]1C=N[C@@H](C)[C@@H]1C

| product | barrier (kcal/mol) | reaction energy (kcal/mol) |
|---|---|---|
| CC[C@H]1C=[NH+][C-](C)[C@@H]1C | 74.5 ± 0.6 | +36.5 ± 0.6 |
| C.CCC1C=NC=C1C | 84.0 ± 2.1 | +17.9 ± 0.6 |
| CC/C=C/N=C(/C)CC | 90.9 ± 0.7 | +15.7 ± 0.6 |
| C=C/N=C\C(CC)CC | 111.9 ± 0.6 | +21.8 ± 0.6 |